Computed barriers and reaction energies (gas phase, no zero-point energy; products apart; closed-shell steps only)

reactant: CC[C@@:3](C)(C=[NH:4])[C@H:2](C)[CH2:1]C
product: C/[CH:1]=[CH:2]/C.CC/[C:3](C)=C\[NH2:4]
bonds: broken C1-H5, C2-C3; formed N4-H5
barrier: 55.1 ± 0.7 kcal/mol
reaction energy: +20.9 ± 0.7 kcal/mol

reactant: CC[C@@H](C)[C@@:1](C)(CC)[CH:2]=[NH:3]
product: CC[C@@H](C)[C@@H:1](C)CC.[CH:2]#[N:3]
bonds: broken C1-C2, N3-H4; formed C1-H4
barrier: 98.6 ± 2.1 kcal/mol
reaction energy: +9.0 ± 0.7 kcal/mol